Computed reactions, easiest found (gas phase, electronic energies; reactants and products apart; closed-shell steps only)

{"reactant": "CON(CCN)SN", "reactions_kj_mol": [{"product": "C=O.NCCNSN", "barrier": 179, "reaction_energy": -84, "error": 9, "type": "loss of formaldehyde"}]}


{"reactant": "C=C(C)SNS.CC#Cn1os[nH]c(=O)o1", "reactions_kj_mol": [{"product": "C=C=C(CC(C)SNS)n1os[nH]c(=O)o1", "barrier": 129, "reaction_energy": -124, "error": 5, "type": "addition"}, {"product": "CC#Cn1osnc(OCC(C)SNS)o1", "barrier": 154, "reaction_energy": -41, "error": 5, "type": "addition"}, {"product": "C=C=C(n1os[nH]c(=O)o1)C(C)(C)SNS", "barrier": 172, "reaction_energy": -126, "error": 5, "type": "addition"}]}


{"reactant": "BC(=C=C)CC(C)O", "reactions_kj_mol": [{"product": "B[C@H]1C[C@H](C)OC1=C", "barrier": 198, "reaction_energy": -94, "error": 2}, {"product": "BC(=C)C=C.CC=O", "barrier": 199, "reaction_energy": 23, "error": 2, "type": "loss of acetaldehyde"}, {"product": "BC1=C(C)OC(C)C1", "barrier": 202, "reaction_energy": -148, "error": 2}, {"product": "BC#CC.C=C(C)O", "barrier": 227, "reaction_energy": 54, "error": 2}, {"product": "BC(=C=C)/C=C/C.O", "barrier": 281, "reaction_energy": 46, "error": 2, "type": "loss of water"}, {"product": "BC(=C=C)CC=C.O", "barrier": 297, "reaction_energy": 66, "error": 2, "type": "loss of water"}, {"product": "BC(C)=C=C.CC=O", "barrier": 374, "reaction_energy": 58, "error": 2, "type": "loss of acetaldehyde"}, {"product": "BC(=C=C)CC=O.C", "barrier": 382, "reaction_energy": 49, "error": 2, "type": "loss of methane"}]}


{"reactant": "C=CCCBr.CC(O)(Cl)CO", "reactions_kj_mol": [{"product": "C[C@H](CCBr)O[C@](C)(Cl)CO", "barrier": 210, "reaction_energy": -65, "error": 3, "type": "addition"}, {"product": "C[C@H](CCBr)OC[C@](C)(O)Cl", "barrier": 216, "reaction_energy": -67, "error": 3, "type": "addition"}, {"product": "C[C@H](CCBr)O[C@@](C)(Cl)CO", "barrier": 228, "reaction_energy": -61, "error": 3, "type": "addition"}]}